Isomers by computed energy, kJ/mol (electronic energies, gas phase; best shapes found; from a machine-learned potential, ±2 kJ/mol)

CC1=CCCC1(C)Cl  0
CC1=C[C@H](Cl)C[C@@H]1C  9
CC1=CC[C@H](Cl)[C@@H]1C  15
C[C@@]12CC[C@H](Cl)[C@@H]1C2  41

C[C@H]1C[C@@H](C)[C@H](O)C1  0
CC(C)CC(C)C=O  22
CCCC(C)CC=O  27